Calculated reactions (gas phase, electronic energies; reactants and products apart; closed-shell steps only; ±0.6 kcal/mol)

reactant: CCCC(CCl)([NH2:1])[SiH3:2]
product: CCCC(CCl)([NH3+:1])[SiH2-:2]
bonds: broken Si2-H3; formed N1-H3
reaction energy: 46.6 kcal/mol
barrier: 58.5 kcal/mol

reactant: CCCC([SiH3])([NH2:1])[CH2:2]Cl
product: CCCC([SiH3])([NH3+:1])[CH-:2]Cl
bonds: broken C2-H3; formed N1-H3
reaction energy: 61.5 kcal/mol
barrier: 68.6 kcal/mol

reactant: C[CH2:1][CH2:2][C:3](N)([SiH3])[CH2:4][Cl:5]
product: C[CH:1]=[CH2:2].N[C:3]([SiH3])=[CH2:4].[ClH:5]
bonds: broken C1-H6, C2-C3, C4-Cl5; formed Cl5-H6
reaction energy: 36.8 kcal/mol
barrier: 76.1 kcal/mol

reactant: CC[CH2:1][C:2]([SiH3])(CCl)[NH2:3]
product: CC/[CH:1]=[C:2](\[SiH3])CCl.[NH3:3]
bonds: broken C1-H4, C2-N3; formed N3-H4
reaction energy: 12.8 kcal/mol
barrier: 76.7 kcal/mol

reactant: CCC[C:1]([SiH3])([NH2:2])[CH2:3]Cl
product: CCC[C:1]([SiH3])=[NH:2].Cl[CH3:3]
bonds: broken C1-C3, N2-H4; formed C3-H4
reaction energy: 20.3 kcal/mol
barrier: 103.5 kcal/mol

reactant: CC[CH2:1][C:2]([SiH3])(CCl)[NH2:3]
product: CC[CH3:1].[SiH3][C:2](CCl)=[NH:3]
bonds: broken C1-C2, N3-H4; formed C1-H4
reaction energy: 19.4 kcal/mol
barrier: 104.9 kcal/mol

reactant: CC(N)[C:1]1=CNC=[C:2](Cl)S1
product: C[C@H](N)[C@@:1]12C=[NH+][CH-][C@:2]1(Cl)S2
bonds: formed C1-C2
reaction energy: 20.8 kcal/mol
barrier: 30.6 kcal/mol

reactant: ClC1=CNC=C([CH:2]([CH3:1])[NH2:3])S1
product: ClC1=CNC=C([CH:2]=[CH2:1])S1.[NH3:3]
bonds: broken C1-H4, C2-N3; formed N3-H4
reaction energy: 14.8 kcal/mol
barrier: 71.8 kcal/mol

reactant: C[CH:1](N)C1=[CH:2]N[CH:3]=[C:4](Cl)S1
product: C/[C:1](N)=C1\S[C@@H:4](Cl)[C@H:3]2N[C@@H:2]12
bonds: broken C1-H5; formed C2-C3, C4-H5
reaction energy: 3.7 kcal/mol
barrier: 83.7 kcal/mol

reactant: C/[C:3](CN)=N/[NH2:4].NC[C:1](C=S)=[O:2]
product: C[C@@:3](CN)(N=[NH:4])[C@:1](C=S)(CN)[OH:2]
bonds: broken N4-H5; formed C1-C3, O2-H5
reaction energy: -3.0 kcal/mol
barrier: 25.1 kcal/mol